Computed reactions, easiest found (gas phase, electronic energies; relative to separate molecules; ±0.6 kcal/mol)

Start: C1=NOC1.C=C(P)C=O

| product | barrier (kcal/mol) | reaction energy (kcal/mol) |
|---|---|---|
| O=CC(=P)CN1CCO1 | 26.0 | -12.1 |
| C=C(P)C(O)N1C=CO1 | 36.5 | -2.1 |